Computed reactant, transition state and product (gas phase, electronic energies; from a machine-learned potential, ±0.8 kcal/mol)

C=CCCBr.C=[N+]([O-])[O-] → C=CCCO[N+](=C)[O-].[Br-] (substitution at carbon)

Start (Å)
C -0.852 0.304 -0.543
C -0.623 0.084 0.927
Br -2.280 0.330 1.992
C -1.091 1.713 -0.983
C -1.077 2.807 -0.222
H -1.673 -0.331 -0.889
H 0.052 -0.073 -1.044
H -0.316 -0.932 1.137
H 0.098 0.769 1.354
H -1.261 1.832 -2.048
H -1.225 3.786 -0.658
H -0.918 2.760 0.846
C 1.783 -2.831 0.227
N 1.857 -1.625 -0.323
O 1.624 -1.465 -1.576
O 2.130 -0.598 0.397
H 2.012 -2.910 1.273
H 1.567 -3.658 -0.424

Saddle point (Å), 13.6 kcal/mol above the start
C -0.851 0.176 -0.493
C -0.256 -0.051 0.860
Br -2.245 0.273 2.268
C -0.966 1.605 -0.932
C -0.974 2.680 -0.146
H -1.837 -0.291 -0.520
H -0.229 -0.355 -1.219
H -0.231 -1.045 1.262
H 0.191 0.744 1.425
H -1.059 1.743 -2.004
H -1.064 3.670 -0.573
H -0.917 2.599 0.930
C 1.694 -2.619 0.050
N 1.719 -1.425 -0.503
O 1.758 -1.245 -1.758
O 1.667 -0.364 0.280
H 1.685 -2.671 1.123
H 1.721 -3.466 -0.609

Product (Å), -17.8 kcal/mol from the start
C -0.859 0.355 0.004
C 0.299 0.085 0.951
Br -0.704 -3.090 2.571
C -0.658 1.586 -0.823
C -1.427 2.673 -0.725
H -1.759 0.449 0.612
H -0.994 -0.518 -0.639
H 0.099 -0.798 1.560
H 0.466 0.945 1.599
H 0.185 1.577 -1.506
H -1.236 3.558 -1.316
H -2.264 2.695 -0.040
C 1.330 -2.273 -0.267
N 1.557 -1.072 -0.703
O 1.812 -0.688 -1.860
O 1.562 -0.028 0.262
H 1.077 -2.448 0.769
H 1.319 -3.045 -1.017

Changing bonds at start, saddle and product (Å; atoms numbered as listed): C2–Br3 1.98, 2.46, 3.70; C2–O16 2.88, 2.03, 1.44